Loss of methane: 6 computed examples (electronic energies, gas phase; products apart; closed-shell steps only)

(barrier, reaction energy; kcal/mol)
CN(C)[C@](C)(O)O[C@@H](Cl)CS>>C.CN(C)C(=O)OC(Cl)CS  82 ± 1  -10 ± 1
C=C(C)C(CF)OC>>C.C=C(C)C(=O)CF  90 ± 2  -3 ± 1
CC(=O)OCB(O)O>>C.O=C1OCB(O)O1  91 ± 1  11 ± 1
C=C(C)CC1=CCC(C)O1>>C.C=C(C)Cc1ccco1  91 ± 2  5 ± 1
COC[Si](C)(Cl)OC>>C.CO/C=[Si](\Cl)OC  98 ± 1  63 ± 1
C=CC(C)(N)C(C)(C)CC>>C.C=CC(=N)C(C)(C)CC  99 ± 1  10 ± 1